Loss of hydrogen fluoride, calculated (electronic energies, gas phase; products apart; closed-shell steps only; ±3 kJ/mol)

(barrier, reaction energy; kJ/mol)
- C=C/C(=C/C)NC(N)(F)Cl → C=CC(=C/C)/N=C(\N)Cl.F: 152, 25
- CC1(F)NN=C(F)O1 → Cc1nnc(F)o1.F: 164, 9
- N[C@]1(F)P/C(=N\O)[C@]1(O)CF → F.NC#[PH]/C(=N\O)C(=O)CF: 170, 154
- C[C@H]1C[C@H]1COF → C[C@H]1C[C@H]1C=O.F: 172, -315
- CC/C=C(\C)NC(C)F → C/C=N\C(C)=C\CC.F: 185, 71
- C=NOSOC(C)(C)F → C=NOSOC(=C)C.F: 224, 92
- C[C@H]1C[C@H]1COF → C[C@H]1C[C@@]12CO2.F: 230, -175
- N#CSSCC(O)F → F.N#CSS/C=C/O: 239, 71
- CC1(C)CCC(C)(F)C1=O → CC1=CCC(C)(C)C1=O.F: 241, 23
- C/C(=C/Cl)CC(C)C(C)(C)F → C=C(C)C(C)C/C(C)=C\Cl.F: 256, 77
- C=C[C@H](N)O[C@@H](CF)C(=C)Br → C=CC(N)OC(=C)C(=C)Br.F: 282, 37
- CP[C@H](C)C(=N)O[C@@](C)(F)Br → C=C(Br)OC(=N)C(C)PC.F: 311, 96
- C=C(F)[C@]1(Br)CC[C@H](C)O1 → C#C[C@]1(Br)CC[C@H](C)O1.F: 341, 125
- CC1=CN=C(F)CC1C → CC1=CN=C=CC1C.F: 365, 258
- CC(C)=C(F)CF → CC1=C(CF)C1.F: 416, 180